Loss of acetone, calculated barrier and reaction energy (gas phase, electronic energies; products apart; closed-shell steps only)

(barrier, reaction energy; kcal/mol)
- C=CC(C)(C=C)CC(C)(C)O → C=CC(C)(C)C=C.CC(C)=O: 87.4 ± 0.5, 6.4 ± 0.4
- COC(C)(C)OCO → CC(C)=O.COCO: 76.2 ± 0.3, 8.2 ± 0.3
- CN=C=C(C)C(C)(C)O → CC(C)=O.CC=C=NC: 63.7 ± 0.7, 12.0 ± 0.6
- CN=C=C(C)C(C)(C)O → CC#CNC.CC(C)=O: 44.3 ± 0.6, 24.5 ± 0.6
- C=NN(C)C(O)OC(=C)C → C=NN(C)C=O.CC(C)=O: 25.5 ± 0.7, -14.7 ± 0.7